Isomers, calculated energies in kcal/mol (gas phase, electronic energies; best shapes found; machine-learned potential, ±0.6 kcal/mol)

CC(C)=C([BH2-]F)C#[O+] < BC(=O)C(F)=C(C)C < C[C@@H]1C[C@]1(F)C1=[O+][BH2-]1
0.0, 27.2, 37.8

---

CC1=C(ON)C(=S)C1 < C=C1CC(S)=C1ON < C=C(C)C(=C=S)ON < CC1=C(ON)C(S)=C1
0.0, 7.2, 8.0, 41.6

---

COC(=O)C(N)=P < NC1(P)COC1=O < NC1(CO)PC1=O
0.0, 10.3, 34.7

---

CC(=N)NCCN < CC1(N)NCCN1 < C/C(N)=N\CCN < C=C(N)NCCN < CC1(N)N[CH-]C[NH2+]1
0.0, 2.2, 2.4, 12.2, 68.8

---

CCC(=O)C1=NCCC(S)C1 < CC/C(O)=C1/CC(S)CC=N1 < CC/C(O)=C1/CC2CCN1S2 < CCC(=O)/C(C)=N/CCC=S
0.0, 8.8, 19.7, 20.4

---

C[C@@]1(N)S[C@@H](N)S[C@@H]1O < C[C@](N)(C=O)S[C@@H](N)S < C[C@@](N)(S)[C@@H](O)SC=N < C[C@@](N)(SC=N)[C@@H](O)S
0.0, 9.7, 11.7, 12.9